Lowest calculated barriers found (electronic energies, gas phase; relative to separate molecules; products apart, ions in contact; machine-learned potential)

Reactions of C=CCC=O.C=CN(C)C
→ C=C/C=C/OC(C)N(C)C: energy change -0.60 ± 0.03 eV; barrier 0.97 ± 0.03 eV
→ CC(C/C=C\C=O)N(C)C: energy change -0.94 ± 0.03 eV; barrier 1.24 ± 0.03 eV
→ CN(C)[C@H]1C[C@H](CC=O)C1: energy change -0.84 ± 0.03 eV; barrier 2.31 ± 0.09 eV

Reactions of CCC/C=C/N=[N+]=[N-]
→ CCCC1C=NN=N1: energy change -0.32 ± 0.02 eV; barrier 1.39 ± 0.02 eV
→ CCCC1C=N1.N#N: energy change -1.11 ± 0.02 eV; barrier 1.42 ± 0.02 eV
→ C=C.C=CCN=[N+]=[N-]: energy change 1.32 ± 0.02 eV; barrier 2.78 ± 0.03 eV
→ CCCC=C=NN=N: energy change 1.08 ± 0.02 eV; barrier 2.78 ± 0.03 eV

Reactions of CC(=O)N(C)C.CC(=O)O
→ CC(=O)OC(C)(O)N(C)C: energy change 0.19 ± 0.03 eV; barrier 0.36 ± 0.03 eV
→ C=C(OC(C)(O)O)N(C)C: energy change 1.15 ± 0.03 eV; barrier 1.84 ± 0.03 eV
→ CN(C)C(=O)CC(C)(O)O: energy change -0.08 ± 0.03 eV; barrier 3.29 ± 0.03 eV

Reactions of C=CC=C.O=CCCl
→ ClCC1CC=CCO1: energy change -1.20 ± 0.02 eV; barrier 0.98 ± 0.02 eV
→ C/C=C\CC(=O)CCl: energy change -1.22 ± 0.02 eV; barrier 1.61 ± 0.03 eV
→ C=CC(C)O/C=C/Cl: energy change -0.23 ± 0.02 eV; barrier 1.63 ± 0.02 eV
→ C=C=CCC(O)CCl: energy change -0.25 ± 0.02 eV; barrier 1.66 ± 0.02 eV
→ C=CCCO/C=C/Cl: energy change -0.19 ± 0.02 eV; barrier 1.85 ± 0.02 eV
→ C/C=C\CC(Cl)C=O: energy change -1.04 ± 0.02 eV; barrier 1.92 ± 0.09 eV
→ C=C=CCOCCCl: energy change 0.31 ± 0.02 eV; barrier 2.23 ± 0.02 eV

Reactions of C=CCC(C=O)OBr
→ Br.C=CCC=O.[C-]#[O+]: energy change -1.08 ± 0.03 eV; barrier 1.38 ± 0.03 eV
→ C#[O+].C=CCC=O.[Br-]: energy change 1.74 ± 0.09 eV; barrier 1.98 ± 0.09 eV
→ C=CCO/C=C/OBr: energy change 0.82 ± 0.02 eV; barrier 2.30 ± 0.02 eV
→ Br.C/C=C\C(=O)C=O: energy change -1.24 ± 0.03 eV; barrier 2.41 ± 0.09 eV

Reactions of C/C(N)=C(\CC=N)OCO
→ C=O.CC(N)C(=O)CC=N: energy change 0.31 ± 0.03 eV; barrier 1.63 ± 0.03 eV
→ C=C(N)[C@@]1(OCO)C[C@H]1N: energy change 0.54 ± 0.03 eV; barrier 1.94 ± 0.03 eV
→ C/C(N)=C(/O)CC=N.C=O: energy change 0.51 ± 0.03 eV; barrier 2.02 ± 0.03 eV
→ CC(=N)[C@@]1(OCO)C[C@@H]1N: energy change 0.27 ± 0.03 eV; barrier 2.27 ± 0.03 eV

Reactions of C#N.CC#CCC=O
→ CC(=C=CC=O)C=N: energy change -0.69 ± 0.02 eV; barrier 1.40 ± 0.03 eV
→ C=C=C(C=N)CC=O: energy change -0.50 ± 0.02 eV; barrier 1.47 ± 0.03 eV
→ C=NC(C)=C=CC=O: energy change -0.24 ± 0.02 eV; barrier 1.79 ± 0.02 eV
→ C=C=C(CC=O)N=C: energy change 0.01 ± 0.02 eV; barrier 1.89 ± 0.02 eV
→ CC1=C2C=NC(C2)O1: energy change 1.07 ± 0.03 eV; barrier 2.34 ± 0.03 eV
→ C=NO/C=C/C#CC: energy change 1.36 ± 0.02 eV; barrier 2.43 ± 0.02 eV
→ CC1=CC(C=O)C=N1: energy change -1.69 ± 0.02 eV; barrier 2.81 ± 0.03 eV

Reactions of C/C=C\S(C)(=O)=O
→ C=CC=S(C)(=O)O: energy change 1.74 ± 0.02 eV; barrier 2.15 ± 0.02 eV
→ C=S(=O)(O)/C=C\C: energy change 2.03 ± 0.02 eV; barrier 2.71 ± 0.02 eV
→ CC=C=S(C)(=O)O: energy change 2.31 ± 0.02 eV; barrier 2.76 ± 0.02 eV